Isomers, calculated energies in kcal/mol (gas phase, electronic energies; best shapes found; ±0.6 kcal/mol)

isomer,energy
NC1(Cl)CCN=N1,0.0
NC1(Cl)CN=NC1,3.5
C=N/N=C(/N)CCl,6.3
C=NNCC(=N)Cl,15.9
C/N=N/CC(=N)Cl,18.0
C=NN1CC1(N)Cl,37.5

---

isomer,energy
CC#CCC(N)/C=C/O,0.0
C=C=C(CC=N)CCO,1.2
C=C=C1C[C@@H](N)[C@H]1CO,6.7
C=C1OC[C@@H]2[C@H](N)C[C@@H]12,7.9

---

isomer,energy
CB(F)OC/C=C1/NCC1=O,0.0
CB1OCC(F)C2=C(CN2)O1,18.5
CB1NCC(=O)/C=C(\F)CO1,21.1
CBOC/C(F)=C1/NCC1=O,54.5
CBOC/C(F)=C1\[C]OCN1,88.3
[CH]N/C(C=O)=C(\F)COBC,93.1

---

isomer,energy
COC(C)(N)C(N)=O,0.0
CO[C@@]1(N)C[C@]1(N)O,39.9
CO[C-]([NH3+])CC(N)=O,57.1

---

isomer,energy
CC(=O)N(C=O)C(C)=S,0.0
C=C(S)N(C=O)C(C)=O,6.0
CC(=S)O/C(C)=N/C=O,17.8
C=C([S-])/[N+](=C\O)C(C)=O,40.2
C=C([S-])/[N+](C=O)=C(/C)O,40.8

---

isomer,energy
CC(=O)C(=N)C(C)Cl,0.0
CC(=O)/C(N)=C(/C)Cl,2.9
C=C(O)C(=N)C(C)Cl,6.6
C[C@@H](Cl)C1=N[C@@]1(C)O,31.4